Computed reactions and barriers (gas phase, no zero-point energy; products apart; closed-shell steps only; machine-learned potential)

B1CC[C@@]12C[CH2:3][C@H:2]2[NH2:1]>>B1CCC1(C[CH3:3])[CH:2]=[NH:1]
broken N1–H4, C2–C3; formed C3–H4
activation energy 3.85 ± 0.02 eV, ΔE -0.35 ± 0.02 eV

C=C=C[CH:1]1[CH2:2][O:3][CH2:4]1>>C=C=C[CH:1]=[CH2:4].[CH2:2]=[O:3]
broken C1–C2, O3–C4
activation energy 2.82 ± 0.01 eV, ΔE 0.25 ± 0.01 eV

C(=C[CH:2]1CO[CH2:3]1)=[CH2:1]>>C(/C=[CH:2]/CO[CH3:3])#[CH:1]
broken C1–H4, C2–C3; formed C3–H4
activation energy 3.06 ± 0.02 eV, ΔE -0.05 ± 0.01 eV

C=C=C[CH:1]1C[O:3][CH2:2]1>>C=C=C[C:1](C[OH:3])=[CH2:2]
broken C1–H4, C2–O3; formed O3–H4
activation energy 3.67 ± 0.01 eV, ΔE -0.64 ± 0.01 eV

C=C=C[CH:1]1C[O:2]C1>>C=[C-]C=[C:1]1C[OH+:2]C1
broken C1–H3; formed O2–H3
activation energy 3.85 ± 0.01 eV, ΔE 3.76 ± 0.01 eV

C[C:1]1(C)[CH2:2]C=N[CH2:3][O:4]1>>C(N=[CH2:3])=[CH2:2].C[C:1](C)=[O:4]
broken C1–C2, C3–O4
activation energy 2.25 ± 0.03 eV, ΔE 1.16 ± 0.02 eV

C[C:1]1(C)[CH2:2]C=NC[O:3]1>>C[C:1](C)=[CH:2]/C=N\C[OH:3]
broken C1–O3, C2–H4; formed O3–H4
activation energy 3.01 ± 0.02 eV, ΔE 0.59 ± 0.02 eV

C[C:1]1([CH3:2])CC=NC[O:3]1>>C[C:1](C/C=N\C[OH:3])=[CH2:2]
broken C1–O3, C2–H4; formed O3–H4
activation energy 3.07 ± 0.02 eV, ΔE 0.83 ± 0.02 eV

CC1(C)OCN=[CH:2][CH2:1]1>>CC(C)(OC[N+]#[C-:2])[CH3:1]
broken C1–C2, C2–H3; formed C1–H3
activation energy 3.80 ± 0.02 eV, ΔE 0.98 ± 0.02 eV

C[SiH2]C/C(C#[N:1])=C(\C)[OH:2]>>C[SiH2]CC(=C=[NH:1])C(C)=[O:2]
broken O2–H3; formed N1–H3
activation energy 1.96 ± 0.03 eV, ΔE 0.67 ± 0.03 eV

C[SiH2]C/C(C#N)=[C:1](\[CH3:2])[OH:3]>>C[SiH2]CC(C#N)=[C:1]=[O:3].[CH4:2]
broken C1–C2, O3–H4; formed C2–H4
activation energy 4.15 ± 0.03 eV, ΔE 1.02 ± 0.03 eV